Easiest reactions found, calculated (electronic energies, gas phase; products apart; closed-shell steps only)

Reactions of CN/C(C)=C(/F)CN

| product | barrier (eV) | reaction energy (eV) |
|---|---|---|
| C=C(F)/C(C)=N/C.N | 1.71 ± 0.02 | +0.37 ± 0.02 |

---

Reactions of C=CC1(Cl)OCC=C=C1C

| product | barrier (eV) | reaction energy (eV) |
|---|---|---|
| C=CC#CC.C=CC(=O)Cl | 0.99 ± 0.03 | -0.61 ± 0.03 |
| C#C/C(C)=C(\Cl)C=C.C=O | 1.40 ± 0.03 | +0.11 ± 0.03 |
| C[C@@H]1[C@]2(C)C#CCO[C@]12Cl | 2.34 ± 0.03 | +0.88 ± 0.03 |

---

Reactions of CCC1=C(C=O)CCC1C=O

| product | barrier (eV) | reaction energy (eV) |
|---|---|---|
| CC[C@@]12C(=C=O)CC[C@@H]1[C@@H]2O | 2.61 ± 0.02 | +0.92 ± 0.02 |
| CC=C=C(C=O)CC/C=C/O | 2.87 ± 0.02 | +1.51 ± 0.02 |
| CC[C@@]12C(=O)[C@@H]1CC/C2=C/O | 3.59 ± 0.03 | +1.26 ± 0.02 |
| C/C=C(C=O)\C(=C/C=O)CC | 4.44 ± 0.09 | +0.47 ± 0.02 |

---

Reactions of COC(Br)C1=CC1

| product | barrier (eV) | reaction energy (eV) |
|---|---|---|
| C=C/C(Br)=C/OC | 1.70 ± 0.02 | -1.44 ± 0.02 |
| Br.COC=C1C=C1 | 1.93 ± 0.02 | +1.26 ± 0.02 |

---

Reactions of O=C1C(F)=C2COC12

| product | barrier (eV) | reaction energy (eV) |
|---|---|---|
| O=C=C(F)C1=COC1 | 0.73 ± 0.02 | -0.67 ± 0.02 |
| C=C=C(F)C(=O)C=O | 1.39 ± 0.03 | -1.51 ± 0.03 |
| C=O.O=C=CC#CF | 2.45 ± 0.09 | +0.30 ± 0.03 |

---

Reactions of C=C1NCOC1C(=S)Cl

| product | barrier (eV) | reaction energy (eV) |
|---|---|---|
| [S-][C@@]1(Cl)CC2=[NH+]CO[C@H]21 | 1.77 ± 0.03 | +1.74 ± 0.03 |
| C=C1NCOC1[C]SCl | 2.00 ± 0.03 | +1.18 ± 0.03 |
| C=C1NCOC1=C=S.Cl | 2.33 ± 0.03 | +1.07 ± 0.03 |
| C=NC(=C)C(O)C(=S)Cl | 2.63 ± 0.03 | +0.32 ± 0.03 |
| CC1=NCOC1C(=S)Cl | 3.17 ± 0.03 | -0.55 ± 0.03 |
| C/C(=C\C(=S)Cl)NC=O | 3.36 ± 0.03 | -1.01 ± 0.03 |